Easiest reactions found, calculated (gas phase, electronic energies; products apart; machine-learned potential, ±0.6 kcal/mol)

**C/C(N)=C(\C)C(F)CF**
* CC(=N)/C(C)=C\CF.F, barrier 31.0 kcal/mol   reaction energy 9.0 kcal/mol  (loss of hydrogen fluoride)
* C=C(F)/C(C)=C(/C)N.F, barrier 67.3 kcal/mol   reaction energy 7.1 kcal/mol  (loss of hydrogen fluoride)
* C=C([NH3+])[C-](C)C(F)CF, barrier 73.0 kcal/mol   reaction energy 52.3 kcal/mol  ([1,3] hydrogen shift)